Loss of bromomethane, calculated barrier and reaction energy (gas phase, no zero-point energy; products apart; closed-shell steps only; machine-learned potential)

barrier, reaction energy in kJ/mol
COC(C)Br | CBr.CC=O | 286 ± 2 | +33 ± 1
COC(Br)CB(O)O | CBr.O=CCB(O)O | 288 ± 3 | +15 ± 2
CC(Br)N(C)C | C/C=N\C.CBr | 315 ± 2 | +93 ± 2
CC(C)CCBr | C=C(C)C.CBr | 395 ± 9 | +95 ± 2
COC(Br)CCF | CBr.O=CCCF | 296 ± 2 | +36 ± 2
COC(Br)SN/N=C/O | CBr.O=CSN/N=C/O | 250 ± 3 | +1 ± 3